Isomers by computed energy, kcal/mol (gas phase, electronic energies; best shapes found; ±0.6 kcal/mol)

CCC#C[C@@H]1CO[C@@H](C)O1  0.0
CCC#C[C@@H]1CO[C@H](C)O1  0.7
C=COCC(O)C#CCC  14.6

---

CSC(C=O)CC=O  0.0
CSC(C=O)/C=C/O  7.8
C/[S+]=C(\C=C\O)C[O-]  56.9

---

COCOCC(=O)OC  0.0
COC1(OC)COCO1  9.2
COCO/C=C(\O)OC  25.9
COCO/C=C(/O)OC  31.8

---

ClCC1C=C(Cl)CO1  0.0
O=CC(Cl)/C=C/CCl  2.2
O/C=C(Cl)\C=C\CCl  5.1
O[C@@H]1[C@@H](Cl)[C@@H]1/C=C\Cl  18.7
O[C@@H]1[C@@H](Cl)[C@@H]1/C=C/Cl  19.5